Calculated start, saddle point and product (electronic energies, gas phase; machine-learned potential, ±0.4 kcal/mol)

C/C=C(CC)/C(O)=C(/C)O → CCC(CC)=C(O)C(C)=O ([1,5] hydrogen shift)

Reactant (Å):
C 0.9 0.6 -2.8
C 0.9 -0.1 -1.5
C -0.1 -0.3 -0.7
C -1.6 0.2 -0.9
C -2.0 1.2 0.1
C 0.1 -0.9 0.7
O -0.8 -1.9 1.0
C 0.9 -0.5 1.6
C 1.1 -1.1 2.9
O 1.7 0.6 1.4
H -0.1 1.1 -3.0
H 1.0 -0.2 -3.6
H 1.7 1.3 -2.9
H 1.8 -0.5 -1.2
H -1.7 0.5 -1.9
H -2.2 -0.7 -0.8
H -3.0 1.5 -0.1
H -1.4 2.1 -0.0
H -2.0 0.9 1.1
H -0.8 -2.6 0.3
H 0.8 -0.3 3.7
H 0.5 -2.0 3.1
H 2.2 -1.3 3.1
H 1.5 1.0 0.5

Transition state (Å), 24.6 kcal/mol above it:
C 0.8 1.3 -2.3
C 1.1 0.3 -1.2
C -0.0 -0.4 -0.6
C -1.4 -0.3 -1.1
C -2.2 0.8 -0.3
C 0.2 -1.1 0.6
O -0.9 -1.8 1.1
C 1.2 -0.6 1.5
C 1.1 -0.9 2.9
O 2.1 0.2 1.1
H -0.0 2.0 -2.1
H 0.6 0.8 -3.3
H 1.7 1.9 -2.5
H 2.0 -0.3 -1.3
H -1.4 0.0 -2.2
H -1.9 -1.2 -1.1
H -3.2 0.9 -0.7
H -1.7 1.7 -0.3
H -2.3 0.4 0.7
H -0.8 -2.8 0.9
H 0.9 0.0 3.5
H 0.3 -1.6 3.2
H 2.0 -1.3 3.3
H 1.7 0.6 -0.0

Product (Å), at -6.8 kcal/mol:
C 0.7 1.5 -2.2
C 1.1 0.6 -1.1
C -0.0 -0.2 -0.5
C -1.4 -0.2 -1.1
C -2.3 0.9 -0.5
C 0.1 -0.9 0.7
O -1.0 -1.5 1.2
C 1.3 -1.0 1.5
C 1.2 -1.6 2.9
O 2.4 -0.6 1.0
H -0.0 2.2 -1.9
H 0.4 1.0 -3.1
H 1.6 2.1 -2.6
H 1.8 -0.2 -1.5
H -1.3 0.0 -2.2
H -1.9 -1.1 -1.0
H -3.3 0.9 -0.9
H -1.9 1.9 -0.6
H -2.4 0.7 0.6
H -0.8 -2.1 1.9
H 0.4 -1.1 3.4
H 1.0 -2.6 2.8
H 2.2 -1.4 3.4
H 1.6 1.1 -0.3

Bond lengths, start to saddle to product (Å; atoms in order): O10–H24 0.96, 1.25, 2.34; C2–H24 2.38, 1.36, 1.09


C=C[C@H]1C[C@H]1S → C/C=C\CC=S

Reactant (Å):
C 0.1 -1.4 -0.4
C 1.3 -0.7 0.1
C 0.0 -0.4 0.8
C -0.6 0.9 0.7
C -1.4 1.3 -0.3
S 2.3 0.5 -0.8
H -0.3 -1.0 -1.3
H -0.1 -2.4 -0.2
H 2.0 -1.4 0.7
H -0.1 -0.9 1.7
H -0.3 1.6 1.5
H -1.7 0.7 -1.1
H -1.8 2.3 -0.3
H 1.2 1.3 -1.0

Transition state (Å), 20.0 kcal/mol above it:
C 0.0 -1.5 -0.3
C 1.3 -0.8 -0.0
C -0.2 -0.5 0.8
C -0.7 0.8 0.7
C -0.7 1.5 -0.5
S 1.9 0.4 -1.1
H -0.5 -1.3 -1.2
H -0.1 -2.5 -0.0
H 1.9 -1.2 0.7
H -0.1 -0.9 1.8
H -0.7 1.3 1.7
H -1.0 1.0 -1.4
H -1.0 2.5 -0.4
H 0.6 1.4 -0.8

Product (Å), at -9.0 kcal/mol:
C 0.3 -1.2 -0.2
C 1.8 -0.9 -0.3
C -0.3 -0.5 0.9
C -0.8 0.7 0.8
C -0.9 1.5 -0.4
S 2.5 -0.2 -1.5
H -0.1 -0.9 -1.2
H 0.2 -2.3 -0.1
H 2.3 -1.2 0.6
H -0.3 -1.0 1.9
H -1.2 1.1 1.8
H -1.4 1.0 -1.2
H -1.5 2.4 -0.3
H 0.1 1.8 -0.8

Bond lengths, start to saddle to product (Å; atoms in order): C2–C3 1.52, 1.78, 2.44; S6–H14 1.34, 1.64, 3.22; C5–H14 2.75, 1.37, 1.09